Isomers by computed energy, kcal/mol (electronic energies, gas phase; best shapes found; ±0.6 kcal/mol)

| isomer | energy |
|---|---|
| C=C1C(=O)OPCC1C | 0 |
| C=C(C=O)C(C)CP=O | 16 |
| C=C1[C@@H](C)CP2O[C@]12O | 18 |
| C=C1[C@@H](C)CP2O[C@@]12O | 19 |
| C=C(C(=O)O)C(C)C=P | 21 |

---

| isomer | energy |
|---|---|
| C[C@@]1(N)CCC[C@@H]1Cl | 0 |
| CCC(CCl)C(C)=N | 10 |
| CC(=N)CCCCCl | 11 |
| C[C@@]1(N)CC[C@@H]1CCl | 19 |
| C[C-]([NH3+])CC/C=C/Cl | 84 |